CSC(=O)CS(C)(=O)=O with 8 partners: lowest computed barriers found (gas phase, electronic energies; relative to separate molecules; closed-shell steps only; ±3 kJ/mol)

barrier and reaction energy in kJ/mol
diazomethane → CSC1(CS(C)(=O)=O)CN=NO1   84   +9
hydrogen fluoride → CSC(=O)CS(C)(=O)(O)F   157   +144
methylamine → CNC(O)(CS(C)(=O)=O)SC   167   -18
silane → CSC(=O)C[SH](C)(=O)O[SiH3]   173   +83
imidazole → CS[C@]1(CS(C)(=O)=O)O[C@@H]2C=N[C@H]1N2   184   +111
1,3-butadiene → C=CC(C)OS(C)(=O)=CC(=O)SC   211   +66
phosphine → CSC(O)(P)CS(C)(=O)=O   220   -20
hydrazine → CSC(=O)CS(C)(=O)(O)NN   242   +214